Isomers by computed energy, kcal/mol (electronic energies, gas phase; best shapes found; machine-learned potential, ±0.7 kcal/mol)

| isomer | energy |
|---|---|
| CS(=O)(=O)CS(C)(=O)=O | 0.0 |
| CS(=O)(=O)C=S(C)(=O)O | 32.8 |
| C=S(C)(=O)OS(C)(=O)=O | 40.4 |
| C=S(=O)(O)CS(C)(=O)=O | 50.4 |
| CS1(=O)(O)CS(=O)(=O)C1 | 61.7 |